Lowest calculated barriers found (gas phase, no zero-point energy; ±4 kJ/mol)

Start: CS(=O)(=O)/C(Cc1ccco1)=N/[OH2+]

| product | barrier (kJ/mol) | reaction energy (kJ/mol) | kind |
|---|---|---|---|
| CS(=O)(=O)/C(CC1C=CC=[O+]1)=N/O | 41 | -77 | [1,5] hydrogen shift |